Isomers, calculated energies in kJ/mol (gas phase, no zero-point energy; best shapes found; machine-learned potential, ±3 kJ/mol)

| isomer | energy |
|---|---|
| COC1=C(N)C=C(C)OC1 | 0 |
| COC1=C(N)C=COC1C | 6 |
| C/C=C\C(N)=C(/C=O)OC | 8 |
| COC1=COC(C)C=C1N | 8 |
| COC1=C(N)C[C@]2(C)O[C@H]12 | 37 |
| COC1=C(N)[C@H]2C[C@H]2OC1 | 76 |

| isomer | energy |
|---|---|
| CC(=O)[C@H](C)O[Si@H](C)Br | 0 |
| C[C@H]1O[Si@H](C)O[C@@H]1CBr | 11 |
| C[C@H]1O[Si@@H](C)O[C@H]1CBr | 15 |
| C[C@H]1O[SiH2]O[C@]1(C)CBr | 55 |
| C[SiH2]OC(C)C(=O)CBr | 177 |
| C[SiH2]OC(C)/C(O)=C\Br | 216 |
| C=C(OBr)C(C)O[SiH2]C | 363 |

| isomer | energy |
|---|---|
| COC/C(=C\C=O)OC | 0 |
| COC/C(=C/C=O)OC | 7 |
| COCC(=C=CO)OC | 107 |

| isomer | energy |
|---|---|
| COC(CSC=O)NCl | 0 |
| COC1(Cl)CSCON1 | 51 |
| COC1CSCON1Cl | 157 |

| isomer | energy |
|---|---|
| CC(=O)B1C=C(C)C(C)C1 | 0 |
| CC#CC1(C)OB1CCC | 105 |
| CC#CB(CCC)C(C)=O | 112 |
| C=C(O)B(C#CC)CCC | 120 |
| CC(=O)/B=C1\CCCC1C | 150 |
| CC#C[BH-](CC#[O+])CCC | 211 |
| C=C=C1B(CCC)C1(C)O | 293 |

| isomer | energy |
|---|---|
| C#CCC/C([O-])=C/C(C)=O | 0 |
| C#CCCC(=O)CC(=C)[O-] | 80 |
| CC(=O)C1C=[C-]CCC1=O | 86 |
| [CH-]=C=CCC(=O)CC(C)=O | 127 |